Computed reactions, easiest found (gas phase, electronic energies)

# C=C(CCl)C(=C=CN)CC

| product | barrier (kcal/mol) | reaction energy (kcal/mol) | kind |
|---|---|---|---|
| CCC1=C(CCl)C/C1=C/N | 37 ± 1 | -8 ± 1 | ring closure (ring of 4) |
| CC/C(C#CN)=C(/C)CCl | 46 ± 1 | 0 ± 1 | [1,5] hydrogen shift |
| C/C(CCl)=C1/C(=C/N)C1C | 72 ± 2 | 8 ± 1 |  |